Calculated barriers (electronic energies, gas phase; relative to separate molecules; machine-learned potential, ±0.5 kcal/mol)

reaction, barrier (kcal/mol)
COCC(O)=C=O >> C=C(O)C=O.C=O  48
COCC(O)=C=O >> CC(=O)C1(O)CO1  72
COCC(O)=C=O >> COC=C=C=O.O  80
COCC(O)=C=O >> COC1C(O)=C1O  96
C/C=C\C(F)=S.CN1NC1=C=O >> C[C@H]1C(=O)[C@@]2(NN2C)[C@H]1C(F)=S  9